[R]c1ccco1 with ozone ([3+2] cycloaddition): computed barriers against R (electronic energies, gas phase; relative to separate molecules; lowest routes found; from a machine-learned potential)

R = 4-aminophenyl: Nc1ccc(-c2ccco2)cc1.O=[O+][O-] → Nc1ccc(C2=C[C@H]3OOO[C@H]3O2)cc1

barrier, reaction energy (eV)
R = 4-aminophenyl, 0.05 ± 0.06, -2.10 ± 0.06
R = methoxy, 0.07 ± 0.02, -2.27 ± 0.02
R = isopropyl, 0.10 ± 0.05, -2.12 ± 0.05
R = trimethylsilyl, 0.12 ± 0.06, -2.01 ± 0.06
R = dimethylphosphino, 0.14 ± 0.03, -2.02 ± 0.04
R = hydroxymethyl, 0.15 ± 0.04, -2.08 ± 0.04
R = ethynyl, 0.17 ± 0.06, -1.97 ± 0.06
R = propargyl, 0.17 ± 0.03, -2.11 ± 0.03
R = trifluoromethyl, 0.26 ± 0.05, -1.96 ± 0.06